Partners for CC(=O)C1C=CCC1: lowest calculated barriers found (gas phase, no zero-point energy; relative to separate molecules; closed-shell steps only)

| partner | products | barrier (kcal/mol) | reaction energy (kcal/mol) |
|---|---|---|---|
| hydrogen cyanide | CC(=O)C1=CC(C=N)CC1 | 36.0 ± 0.7 | -12.5 ± 0.7 |
| dimethylamine | CNC[C@@H]1CC[C@H](C(C)=O)C1 | 90.2 ± 0.8 | -23.8 ± 0.8 |
| hydrogen fluoride | C[C@@](O)(F)[C@@H]1C=CCC1 | 31.8 ± 0.6 | -11.5 ± 0.6 |
| furan | CC(=O)[C@@H]1CC[C@H]2[C@@H]1[C@@H]1C=C[C@H]2O1 | 24.6 ± 0.5 | -13.2 ± 0.5 |
| methanol | CO[C@@](C)(O)[C@@H]1C=CCC1 | 32.6 ± 0.4 | -10.7 ± 0.4 |
| methanethiol | CS[C@@H]1CCC[C@@H]1C(C)=O | 45.9 ± 0.7 | -21.0 ± 0.7 |
| pyrrole | CC(=O)[C@@H]1CC[C@H](n2cccc2)C1 | 65.9 ± 1.0 | -20.3 ± 0.9 |
| methylborane | CB[C@@H]1CC[C@@H](C(C)=O)C1 | -2.6 ± 0.7 | -30.7 ± 0.7 |
| boron trifluoride | CC(=O)[C@@H]1CC[C@@H](F)[C@H]1B(F)F | 35.7 ± 0.8 | 16.0 ± 0.8 |
| ozone | CC(=O)[C@@H]1CC[C@H]2OOO[C@H]21 | -0.1 ± 0.5 | -60.9 ± 0.6 |